Isomers, calculated energies in kcal/mol (gas phase, electronic energies; best shapes found; from a machine-learned potential, ±0.6 kcal/mol)

isomer,energy
O=C(CF)C(=O)CCl,0.0
C=C(O)C(=O)C(F)Cl,0.1
O=C(CF)/C(O)=C/Cl,0.3
O=C1[C@@H](F)[C@H](Cl)[C@H]1O,11.7
OC(=C\Cl)/C(O)=C\F,15.4
OC1=C(CF)OC1Cl,33.5
O=C1[C@@H](Cl)[C@]1(O)CF,35.3